Calculated reaction energies (gas phase, electronic energies; reactants and products apart)

{
 "reactant": "C#[N+][O-].FC(F)C1=CC1",
 "reactions_kcal_mol": [
  {
   "product": "FC(F)[C@]12C=NO[C@H]1C2",
   "reaction_energy": -72.2,
   "error": 0.6,
   "type": "[3+2] cycloaddition"
  },
  {
   "product": "C=[N+]([O-])C1C=C1C(F)F",
   "reaction_energy": -25.0,
   "error": 0.6,
   "type": "addition"
  },
  {
   "product": "F/C=N\\OC1C/C1=C\\F",
   "reaction_energy": -32.4,
   "error": 0.6
  }
 ]
}


{
 "reactant": "C#[N+][O-].O=CC1=CC1",
 "reactions_kcal_mol": [
  {
   "product": "C1=NOC(C2=CC2)O1",
   "reaction_energy": -33.4,
   "error": 0.6,
   "type": "[3+2] cycloaddition"
  },
  {
   "product": "C#[N+]OCC=C=C[O-]",
   "reaction_energy": 29.1,
   "error": 2.1
  }
 ]
}


{
 "reactant": "C#[N+][O-].CC(C)C1=CC1",
 "reactions_kcal_mol": [
  {
   "product": "CC(C)[C@]12C[C@H]1C=NO2",
   "reaction_energy": -71.7,
   "error": 0.6,
   "type": "[3+2] cycloaddition"
  },
  {
   "product": "C=[N+]([O-])C1(C(C)C)C=C1",
   "reaction_energy": -21.2,
   "error": 0.6,
   "type": "addition"
  },
  {
   "product": "C#CC(C)C.C#N.C=O",
   "reaction_energy": -46.2,
   "error": 0.6,
   "type": "loss of formaldehyde"
  }
 ]
}


{
 "reactant": "C#[N+][O-].CCC1=CC1",
 "reactions_kcal_mol": [
  {
   "product": "CC[C@]12C[C@H]1C=NO2",
   "reaction_energy": -71.5,
   "error": 0.6,
   "type": "[3+2] cycloaddition"
  },
  {
   "product": "C#N.C=C(C=O)CC",
   "reaction_energy": -93.3,
   "error": 0.6
  }
 ]
}


{
 "reactant": "C#[N+][O-].CS(=O)C1=CC1",
 "reactions_kcal_mol": [
  {
   "product": "CS(=O)C12C=NOC1C2",
   "reaction_energy": -72.0,
   "error": 0.7,
   "type": "[3+2] cycloaddition"
  },
  {
   "product": "CS(=O)C12CC1C=NO2",
   "reaction_energy": -73.0,
   "error": 0.6,
   "type": "[3+2] cycloaddition"
  },
  {
   "product": "C#N.CS(=O)(=O)C1=CC1",
   "reaction_energy": -61.5,
   "error": 0.6,
   "type": "substitution at oxygen"
  }
 ]
}


{
 "reactant": "N#CCC1=CC1.c1ccoc1",
 "reactions_kcal_mol": [
  {
   "product": "C1=C[C@H]2O[C@@H]1N=C2CC1=CC1",
   "reaction_energy": 13.9,
   "error": 0.8,
   "type": "[4+2] cycloaddition"
  },
  {
   "product": "N#CCC1(C2C=COC2)C=C1",
   "reaction_energy": -7.0,
   "error": 0.8,
   "type": "addition"
  },
  {
   "product": "C(=CC1=CC1)=NC1CC=CO1",
   "reaction_energy": 15.0,
   "error": 0.8,
   "type": "addition"
  }
 ]
}


{
 "reactant": "C#CCC1=CC1.c1ccoc1",
 "reactions_kcal_mol": [
  {
   "product": "C#CC[C@]12C[C@H]1[C@H]1C=C[C@@H]2O1",
   "reaction_energy": -30.3,
   "error": 0.4,
   "type": "[4+2] cycloaddition"
  }
 ]
}


{
 "reactant": "ClCC1=CC1.c1ccoc1",
 "reactions_kcal_mol": [
  {
   "product": "ClC[C@]12C[C@H]1[C@H]1C=C[C@@H]2O1",
   "reaction_energy": -31.7,
   "error": 0.7,
   "type": "[4+2] cycloaddition"
  }
 ]
}


{
 "reactant": "C1=CC1.c1ccoc1",
 "reactions_kcal_mol": [
  {
   "product": "C1=C[C@@H]2O[C@H]1[C@H]1C[C@H]12",
   "reaction_energy": -36.6,
   "error": 0.3,
   "type": "[4+2] cycloaddition"
  },
  {
   "product": "C1=C[C@@H]2O[C@H]1[C@@H]1C[C@@H]12",
   "reaction_energy": -30.7,
   "error": 0.3,
   "type": "[4+2] cycloaddition"
  },
  {
   "product": "C1=CC(C2C=C2)OC1",
   "reaction_energy": -5.3,
   "error": 0.3,
   "type": "addition"
  }
 ]
}


{
 "reactant": "OCCC1=CC1.c1ccoc1",
 "reactions_kcal_mol": [
  {
   "product": "C=C(CCO)Cc1ccoc1",
   "reaction_energy": -54.5,
   "error": 0.4
  },
  {
   "product": "O[C@H](CC1=CC1)[C@@H]1C=CCO1",
   "reaction_energy": -6.5,
   "error": 0.5,
   "type": "addition"
  }
 ]
}


{
 "reactant": "ClC1=CC1.c1ccoc1",
 "reactions_kcal_mol": [
  {
   "product": "Cl[C@]12C[C@H]1[C@H]1C=C[C@@H]2O1",
   "reaction_energy": -30.8,
   "error": 0.6,
   "type": "[4+2] cycloaddition"
  }
 ]
}


{
 "reactant": "FC(F)(F)C1=CC1.NN",
 "reactions_kcal_mol": [
  {
   "product": "N[NH2+]C1(C(F)(F)F)[CH-]C1",
   "reaction_energy": 12.9,
   "error": 0.7,
   "type": "addition"
  },
  {
   "product": "F.NNC(F)(F)C1=CC1",
   "reaction_energy": -7.2,
   "error": 0.6
  }
 ]
}